Hydrogen transfer between molecules, calculated barrier and reaction energy (electronic energies, gas phase; relative to separate molecules; products in contact)

barrier, reaction energy in kcal/mol
CC[Si](C)(S)Br.N=C1C=C1Cl | CC[Si](C)([S-])Br.[NH2+]=C1C=C1Cl | 1.5 ± 0.8 | -4.8 ± 0.8
CC(O)N1CN1.CC1=NN2OC1=C2F | CC([O-])N1CN1.CC1=C2O[N+](=N1)C2F | 18.9 ± 2.2 | -1.0 ± 2.6
CC(C)C(F)=S.Cc1cnc[nH]1 | CC(C)=C(F)[S-].Cc1c[nH]c[nH+]1 | 20.6 ± 0.8 | +17.5 ± 0.8
C/N=N\C.CN(CF)CCl | C=[N+](CF)CCl.C[N-]NC | 48.0 ± 2.1 | +43.1 ± 2.1